Addition, calculated barrier and reaction energy (electronic energies, gas phase; relative to separate molecules; closed-shell steps only)

barrier, reaction energy in kcal/mol
N#Cc1ccc(N)cc1.O=CO>>N=C(OC=O)c1ccc(N)cc1  22.8 ± 0.8  -0.9 ± 0.8
CBC.N#Cc1ccco1>>CB(C)C1(C#N)C=CCO1  30.7 ± 0.7  -11.3 ± 0.7
C=CN(C)C.N#CCCO>>CC(N=C=CCO)N(C)C  34.0 ± 0.7  8.1 ± 0.7
C=CC(=C)OC.N#CN>>C=C(OC)C(C)N=C=N  34.7 ± 0.6  -13.2 ± 0.6
N#CCN.P>>N=C(P)CN  52.6 ± 0.3  -6.5 ± 0.4
BC.N#Cc1ccc(C(F)(F)F)cc1>>BC[C@]1(C(F)(F)F)C=C[C@@H](C#N)C=C1  67.1 ± 1.0  13.6 ± 1.0
N#Cc1ccc(F)cc1.NO>>N=C=C1C=CC(F)=CC1ON  75.7 ± 0.9  38.4 ± 0.8
ClC1CCCO1.FC1=NCSC1>>F[C@@]1([C@H]2CCO[C@@H]2Cl)CSCN1  88.0 ± 0.9  -19.1 ± 0.8
C1=CCC=C1.N#Cc1ccncc1>>N=C(c1ccncc1)C1C=C=CC1  92.8 ± 0.9  56.0 ± 2.2
CCO.N#CCN>>CC(O)C(=N)CN  93.7 ± 0.6  -11.3 ± 0.5